Calculated relative energies of isomers, kcal/mol (electronic energies, gas phase; best shapes found; machine-learned potential)

| isomer | energy |
|---|---|
| CC(=N)C(=C=O)CF | 0.0 |
| C=C(N)C(=C=O)CF | 5.2 ± 0.6 |
| CC1=C(CF)C(=O)N1 | 6.3 ± 0.6 |

---

| isomer | energy |
|---|---|
| FCN1CCCC[Si]12NS2 | 0.0 |
| FCN1CCCC/[Si]1=N\S | 27.1 ± 2.1 |
| FCN1CCCC[SiH]1N=S | 31.2 ± 2.1 |
| FCN1CCCC/[Si]1=[NH+]/[S-] | 34.9 ± 2.1 |
| C=CCC[SiH](N=S)NCF | 45.0 ± 2.1 |

---

| isomer | energy |
|---|---|
| CC(=O)NOC=O | 0.0 |
| C/C(O)=N\OC=O | 4.6 ± 0.5 |
| O=CC/C(O)=N\O | 14.8 ± 0.5 |

---

| isomer | energy |
|---|---|
| CO[C@@]1(C)O[C@H](O)SN1S | 0.0 |
| CON(S)C(C)(O)SC=O | 23.2 ± 0.7 |
| CON(S)[C@@]1(C)O[C@H](O)S1 | 34.6 ± 0.7 |

---

| isomer | energy |
|---|---|
| N=CC/N=C/Cl | 0.0 |
| Cl[C@@H]1N[C@@H]2CN12 | 26.6 ± 0.4 |
| [CH2-][N+]1=CNC1Cl | 53.3 ± 0.4 |

---

| isomer | energy |
|---|---|
| C=C1CC=COC1=O | 0.0 |
| C=C(C=O)C(C)=C=O | 12.2 ± 0.3 |
| CC1C=C=COC1=O | 43.6 ± 0.3 |
| CC12CC1=COC2=O | 43.7 ± 0.3 |